Computed activation energies (gas phase, electronic energies; relative to separate molecules; closed-shell steps only; machine-learned potential)

reaction, barrier (kcal/mol)
CC1(C)C=NO1.CN1N=C1CO -> CN1N=C1COC1NOC1(C)C | 44.0 ± 0.8
C/N=C(CC(=S)Cl)/N=C\O -> CN/C(CC(=S)Cl)=N\C=O | 1.8 ± 0.7
C[C@H]1B[C@]1(O)C#CCl -> CC1[BH-]2[OH+]C21C#CCl | 1.7 ± 0.6
C[C@H]1B[C@]1(O)C#CCl -> C/C=[BH-]\C(=[OH+])C#CCl | 10.3 ± 0.6
C1=NCPC1.CO/C=C/CN -> CO[C@H](CCN)[C@H]1CPC=N1 | 37.8 ± 0.8
C1=NCPC1.CO/C=C/CN -> COC[C@H](CN)[C@H]1C=NCP1 | 81.0 ± 0.8
C=C(CC)C/C(C)=N/OC -> C/C=C1\CC(C)N(OC)C1 | 68.5 ± 2.1
C=C(CC)C/C(C)=N/OC -> C.C=C(CC)CC(=C)N=O | 82.6 ± 2.1
CC1(C)SN=CSC1N -> CC(C)(C=[NH2+])S/N=C\[S-] | 37.5 ± 0.6
CC1(C)SN=CSC1N -> CC(C)(C=N)SNC=S | 38.3 ± 0.7
CC1(C)SN=CSC1N -> C=NSC(C)(C)C(N)=S | 71.5 ± 0.6
CC1(C)SN=CSC1N -> CC1(C)SN[C@H]2N[C@@H]1S2 | 71.6 ± 0.6
CC1(C)SN=CSC1N -> C=C(C)C(N)S/C=N\S | 77.4 ± 0.6
CC1(C)SN=CSC1N -> CC(C)S/N=C\SC=N | 105.7 ± 0.7
CCC(/N=C(/C)N(C)C)[SiH2]N -> C=C.CC(/N=C\[SiH2]N)N(C)C | 57.8 ± 0.8
CCC(/N=C(/C)N(C)C)[SiH2]N -> C.CC/C(=N\C(C)=N\C)[SiH2]N | 73.2 ± 0.8
CCC1CCPC=C1O -> CC[C@H]1CCP2C[C@@]12O | 52.0 ± 2.1
CCC1CCPC=C1O -> CCC1CCPCC1=O | 56.0 ± 0.7
CCC1CCPC=C1O -> C=C.OC1=CCCPC1 | 63.3 ± 0.6
CCC1CCPC=C1O -> CCCCCPC=C=O | 90.0 ± 0.6
CCC1CCPC=C1O -> C=C[C@H](CC)[C@H](O)C=P | 95.6 ± 0.6
CCC1CCPC=C1O -> C=P/C=C(/O)C(C)CC | 99.3 ± 0.6
CC(C)=C=CCl -> C#CC(=C)C.Cl | 53.4 ± 0.4
CC(C)=C=CCl -> C#CC(C)(C)Cl | 53.7 ± 0.5
CC(C)=C=CCl -> C=C(C)/C=C/Cl | 68.7 ± 0.4
CC(C)=C=CCl -> C=C(C)C#CCl.[H][H] | 81.5 ± 0.4
CPC(C)=S.CSc1ncco1 -> C=C(PC)SC1(SC)NC=CO1 | 25.9 ± 0.8
C=C1CC[C@H](C)[C@@]1(N)O -> C=C1CCC(C)C1=O.N | 40.5 ± 0.6
C=C1CC[C@H](C)[C@@]1(N)O -> C=C1CCC(C)C1=N.O | 51.8 ± 0.6
C=C1CC[C@H](C)[C@@]1(N)O -> C=C(CCCC)C(N)=O | 77.4 ± 0.6
C=C1CC[C@H](C)[C@@]1(N)O -> C=CCCC(C)C(=N)O | 91.7 ± 0.6
C=C1CC[C@H](C)[C@@]1(N)O -> C=C(CCCC)C(=N)O | 99.1 ± 0.6
N#C/C(=C/CO)SCBr -> N=C=C=CCO.S=CBr | 65.5 ± 0.6
N#C/C(=C/CO)SCBr -> CBr.N#CC(=S)/C=C/O | 66.0 ± 0.6
N#C/C(=C/CO)SCBr -> N#C[C@H](SCBr)[C@H]1CO1 | 68.3 ± 0.6
N#C/C(=C/CO)SCBr -> N#CC(=S)C(CO)CBr | 71.0 ± 2.2
N#C/C(=C/CO)SCBr -> C=C=C(C#N)SCBr.O | 73.0 ± 0.6
N#C/C(=C/CO)SCBr -> N#C[C-](CCO)/[S+]=C/Br | 75.7 ± 2.1
N#C/C(=C/CO)SCBr -> C=C(C#N)SCBr.C=O | 94.1 ± 0.7